Computed activation energies (gas phase, no zero-point energy; machine-learned potential)

From B[C@H]1O[C@@H]1[C@H](C)N

| product | barrier (kJ/mol) |
|---|---|
| C[C@H](N)[C@@H]1[BH2-]C=[O+]1 | 103 ± 2 |
| C=[BH-]/[O+]=C/C(C)N | 217 ± 2 |
| B[C@@H](C=O)[C@H](C)N | 221 ± 9 |
| CC(=[NH2+])[C@H]1[BH2-][C@H]1O | 294 ± 2 |
| B[C@H]1O[C@@H]1C=C.N | 305 ± 2 |